Addition: 7 computed examples (electronic energies, gas phase; relative to separate molecules; closed-shell steps only)

barrier, reaction energy in kcal/mol
C#CSC#CF.Nc1[nH]osoc1Cl | C=C(SC#CF)C1(Cl)OSON=C1N | 23.2 ± 1.0 | -56.0 ± 1.0
C#CC(=O)C=O.C#CC(C)C=C | C#CC(=O)COC/C=C(/C)C#C | 34.2 ± 0.5 | -14.0 ± 0.5
C=C1C=CCO1.N=C(O)CO | CC1(/N=C(/O)CO)C=CCO1 | 50.5 ± 0.8 | -15.9 ± 0.8
C#CC(S)Cl.O[SiH2]C(O)O | C=C(O[C@H](O)[SiH2]O)[C@@H](S)Cl | 50.6 ± 0.7 | -33.9 ± 0.7
CC(C)=C(C)O.NC(S)CCBr | C[C@H](O)C(C)(C)S[C@@H](N)CCBr | 52.0 ± 2.2 | -17.0 ± 0.8
C/C=C1/N=CS1.NO[C@H]1N[C@H]1F | CCC1=N[C@H](N2[C@@H](F)[C@H]2ON)S1 | 55.9 ± 0.8 | -26.6 ± 0.8
N#CCCF.NCCOCS | N=C(CCF)C(CN)OCS | 93.7 ± 0.8 | -10.0 ± 0.8